[R]C1CC=CC(=O)C1 ([1,5] hydrogen shift): calculated barriers against R (gas phase, no zero-point energy; closed-shell steps only; lowest routes found; machine-learned potential)

R = cyano: N#CC1CC=CC(=O)C1 → N#CC1C=CC=C(O)C1

| R | barrier (eV) | reaction energy (eV) |
|---|---|---|
| 4-chlorophenyl | 3.67 ± 0.04 | 0.45 ± 0.04 |
| hydroxymethyl | 3.68 ± 0.02 | 0.43 ± 0.02 |
| fluoro | 3.70 ± 0.02 | 0.46 ± 0.02 |
| chloromethyl | 3.70 ± 0.03 | 0.43 ± 0.03 |
| trifluoromethoxy | 3.70 ± 0.04 | 0.46 ± 0.04 |
| isopropyl | 3.71 ± 0.02 | 0.46 ± 0.02 |
| trimethylsilyl | 3.72 ± 0.03 | 0.39 ± 0.03 |
| difluoromethyl | 3.72 ± 0.03 | 0.43 ± 0.03 |
| methylthio | 3.73 ± 0.03 | 0.44 ± 0.03 |
| H | 3.74 ± 0.01 | 0.46 ± 0.01 |
| methoxycarbonyl | 3.74 ± 0.02 | 0.49 ± 0.02 |
| propynyl | 3.75 ± 0.02 | 0.49 ± 0.02 |
| cyano | 3.75 ± 0.03 | 0.46 ± 0.03 |
| bromo | 3.75 ± 0.02 | 0.39 ± 0.02 |
| acetyl | 3.75 ± 0.02 | 0.46 ± 0.02 |
| 2-hydroxyethyl | 3.76 ± 0.02 | 0.50 ± 0.02 |
| fluoromethyl | 3.77 ± 0.03 | 0.46 ± 0.03 |
| trifluoromethyl | 3.77 ± 0.03 | 0.48 ± 0.03 |
| ethyl | 3.78 ± 0.02 | 0.47 ± 0.02 |
| mercapto | 3.79 ± 0.03 | 0.39 ± 0.02 |
| methoxymethyl | 3.82 ± 0.02 | 0.51 ± 0.02 |
| methoxy | 3.91 ± 0.02 | 0.53 ± 0.02 |
| acetoxy | 3.93 ± 0.02 | 0.46 ± 0.02 |